Calculated barriers (gas phase, no zero-point energy; relative to separate molecules; closed-shell steps only; from a machine-learned potential)

reaction, barrier (kcal/mol)
C/C(C(=O)F)=[N+](\C)S[O-].C[C@@H]1[C@H](O)[C@H]1Cl>>C/C(=C(/O)F)N(C)SO[C@]1(Cl)[C@H](C)[C@@H]1O,54 ± 2
C/C(C(=O)F)=[N+](\C)S[O-].C[C@@H]1[C@H](O)[C@H]1Cl>>C/C(=C(\F)O[C@@]1(C)[C@H](O)[C@H]1Cl)N(C)SO,61 ± 2
C#C/N=C(/CC)C(C)(C)C>>C#CN/C(=C\C)C(C)(C)C,69 ± 1
OCC=C=COC(F)(F)F>>C#CCOC(F)(F)F.C=O,47 ± 1
OCC=C=COC(F)(F)F>>O=CC/C=C/OC(F)(F)F,53 ± 1
OCC=C=COC(F)(F)F>>C#CC(CO)OC(F)(F)F,61 ± 1
OCC=C=COC(F)(F)F>>C#C/C=C/O.OC(F)(F)F,67 ± 1
OCC=C=COC(F)(F)F>>C=C=C=COC(F)(F)F.O,71 ± 1